Calculated reactions (electronic energies, gas phase; relative to separate molecules; closed-shell steps only)

Reactant: CCB(C)[C@@H](C)[C@H](C)OC
Product: C/C=C(\C)OC.CBCC
Barrier: 127 ± 3 kJ/mol

Reactant: CCB(C)[C@@H](C)[C@H](C)OC
Product: C=CC(C)OC.CBCC
Barrier: 157 ± 3 kJ/mol

Reactant: CCB(C)[C@@H](C)[C@H](C)OC
Product: CB1O[C@@H](C)[C@@H]1C.CCC
Barrier: 375 ± 3 kJ/mol

Reactant: CCB(C)[C@@H](C)[C@H](C)OC
Product: C.CCB(C)/C(C)=C\OC
Barrier: 415 ± 3 kJ/mol

---

Reactant: C1=CCC=C1.COCOCC(F)(F)F
Product: CO[C@@H](OCC(F)(F)F)[C@H]1C=CCC1
Barrier: 230 ± 9 kJ/mol

Reactant: C1=CCC=C1.COCOCC(F)(F)F
Product: COCO[C@@H]([C@@H]1C=CCC1)C(F)(F)F
Barrier: 234 ± 4 kJ/mol

Reactant: C1=CCC=C1.COCOCC(F)(F)F
Product: CC1CC=CC1.O=COCC(F)(F)F
Barrier: 361 ± 4 kJ/mol

Reactant: C1=CCC=C1.COCOCC(F)(F)F
Product: CO[C@@H]1C=CC[C@@H]1COCC(F)(F)F
Barrier: 365 ± 4 kJ/mol

Reactant: C1=CCC=C1.COCOCC(F)(F)F
Product: COCOCC(F)(F)[C@@H]1C=C[C@H](F)C1
Barrier: 451 ± 9 kJ/mol

---

Reactant: NCCOCOCOC(F)(F)F
Product: C=COCOCOC(F)(F)F.N
Barrier: 298 ± 4 kJ/mol

Reactant: NCCOCOCOC(F)(F)F
Product: C=CN.OCOCOC(F)(F)F
Barrier: 298 ± 4 kJ/mol

Reactant: NCCOCOCOC(F)(F)F
Product: C=N.COCOCOC(F)(F)F
Barrier: 471 ± 4 kJ/mol

Reactant: NCCOCOCOC(F)(F)F
Product: C=O.C=O.FC(F)F.NCC=O
Barrier: 483 ± 4 kJ/mol